[R][SiH2]Cl with 1,3-butadiene (addition): computed barriers for 13 substituents R (gas phase, electronic energies; relative to separate molecules; lowest routes found; ±0.7 kcal/mol)

R = trifluoromethyl: C=CC=C.FC(F)(F)[SiH2]Cl → C/C=C\C[SiH](Cl)C(F)(F)F

barrier, kcal/mol
C=CC=C.CC(=O)O[SiH2]Cl → C/C=C\C[SiH](Cl)OC(C)=O: 25.8
C=CC=C.FC(F)(F)[SiH2]Cl → C/C=C\C[SiH](Cl)C(F)(F)F: 26.8
C=CC=C.Cl[SiH2]c1cccs1 → C/C=C\C[SiH](Cl)c1cccs1: 27.4
C=CC=C.FC(F)(F)O[SiH2]Cl → C/C=C\C[SiH](Cl)OC(F)(F)F: 28.1
C=CC=C.Cl[SiH2]c1ccco1 → C/C=C\C[SiH](Cl)c1ccco1: 28.2
C=CC=C.COC(=O)[SiH2]Cl → C/C=C\C[SiH](Cl)C(=O)OC: 28.5
C=CC=C.CN(C)[SiH2]Cl → C/C=C\C[SiH](Cl)N(C)C: 28.5
C=CC=C.[SiH3][SiH2]Cl → C/C=C\C[SiH]([SiH3])Cl: 28.9
C=C(C)[SiH2]Cl.C=CC=C → C=C(C)[SiH](Cl)C/C=C\C: 29.2
C=CC=C.N[SiH2]Cl → C/C=C\C[SiH](N)Cl: 29.5
C=CC=C.CC(C)(C)[SiH2]Cl → C/C=C\C[SiH](Cl)C(C)(C)C: 29.6
C=CC=C.Cl[SiH2]C1CC1 → C/C=C\C[SiH](Cl)C1CC1: 31.1
C=CC=C.COC[SiH2]Cl → C/C=C\C[SiH](Cl)COC: 32.9